Calculated reaction path (electronic energies, gas phase; ±0.6 kcal/mol)

C#C[C@H](Cl)[C@@H](CC)OC → C#C/C=C(/CC)OC.Cl (loss of hydrogen chloride)

20
reactant, positions in Å
C 2.26 -0.40 2.71
C 1.65 -0.70 1.72
C 0.93 -1.04 0.50
Cl 2.02 -1.95 -0.60
C 0.36 0.20 -0.20
C -0.28 -0.09 -1.55
C -1.38 -1.14 -1.48
O -0.57 0.70 0.74
C -0.88 2.07 0.56
H 2.79 -0.14 3.59
H 0.11 -1.72 0.74
H 1.18 0.91 -0.32
H 0.49 -0.39 -2.25
H -0.68 0.85 -1.92
H -1.90 -1.21 -2.44
H -0.98 -2.12 -1.26
H -2.12 -0.88 -0.72
H -1.44 2.24 -0.37
H -1.50 2.36 1.40
H 0.03 2.67 0.54

20
transition state, 56.7 kcal/mol above the reactant
C 1.69 -1.03 2.84
C 1.38 -0.99 1.67
C 0.97 -1.00 0.33
Cl 3.05 0.11 -0.95
C 0.17 0.04 -0.23
C -0.73 -0.32 -1.41
C -1.96 -1.10 -0.97
O -0.37 0.92 0.70
C -0.17 2.28 0.34
H 1.97 -1.05 3.86
H 1.27 -1.82 -0.30
H 1.20 0.45 -0.71
H -0.14 -0.89 -2.13
H -1.02 0.61 -1.90
H -2.63 -1.27 -1.81
H -1.68 -2.06 -0.55
H -2.51 -0.55 -0.21
H -0.62 2.51 -0.63
H -0.67 2.87 1.11
H 0.89 2.52 0.32

20
product, 4.9 kcal/mol relative to the reactant
C 1.90 -1.16 2.99
C 1.42 -1.18 1.88
C 0.88 -1.22 0.56
Cl 3.02 1.31 -0.93
C 0.07 -0.28 0.05
C -0.51 -0.38 -1.33
C -2.01 -0.71 -1.29
O -0.31 0.74 0.86
C -0.62 1.99 0.25
H 2.31 -1.13 3.96
H 1.12 -2.08 -0.06
H 2.38 0.39 -0.31
H 0.03 -1.15 -1.86
H -0.35 0.55 -1.87
H -2.41 -0.75 -2.30
H -2.16 -1.68 -0.82
H -2.57 0.03 -0.72
H -1.51 1.93 -0.38
H -0.81 2.67 1.07
H 0.22 2.36 -0.34

Changing bonds at start, saddle and product (Å; atoms numbered as listed): C3–Cl4 1.80, 2.68, 3.64; C5–H12 1.10, 1.21, 2.44; Cl4–H12 2.99, 1.89, 1.29


CCONCCBO → CCO.N=CCBO (loss of ethanol)

20
reactant, positions in Å
C -1.36 1.16 2.59
C -1.10 1.49 1.14
O -1.49 0.36 0.38
N -1.18 0.60 -1.00
C -0.39 -0.53 -1.46
C 1.00 -0.52 -0.85
B 1.91 -1.74 -1.25
O 3.25 -1.57 -1.24
H -1.07 2.00 3.23
H -0.77 0.29 2.89
H -2.41 0.94 2.76
H -1.69 2.36 0.83
H -0.05 1.71 0.96
H -2.09 0.55 -1.45
H -0.33 -0.43 -2.55
H -0.89 -1.48 -1.24
H 1.50 0.42 -1.05
H 0.88 -0.58 0.24
H 1.45 -2.81 -1.54
H 3.73 -2.37 -1.46

20
transition state, 59.6 kcal/mol above the reactant
C -2.34 0.76 2.27
C -2.24 1.23 0.84
O -1.02 0.94 0.22
N 0.92 1.58 -0.44
C 0.91 0.36 -1.08
C 2.01 -0.61 -0.70
B 1.69 -2.10 -1.07
O 2.58 -2.80 -1.81
H -3.31 1.03 2.70
H -1.56 1.22 2.88
H -2.23 -0.32 2.33
H -3.04 0.79 0.23
H -2.38 2.32 0.78
H 0.35 2.24 -0.97
H 0.65 0.38 -2.14
H -0.16 0.03 -0.59
H 2.95 -0.29 -1.16
H 2.15 -0.54 0.38
H 0.67 -2.63 -0.72
H 2.30 -3.70 -1.97

20
product, -25.8 kcal/mol relative to the reactant
C -2.57 1.19 2.57
C -2.73 0.99 1.08
O -1.59 1.41 0.35
N 1.13 0.87 -0.25
C 1.91 0.41 -1.15
C 2.54 -0.94 -1.04
B 1.66 -2.08 -1.69
O 2.25 -2.93 -2.56
H -3.50 0.98 3.10
H -2.28 2.22 2.79
H -1.80 0.54 2.97
H -2.97 -0.05 0.86
H -3.55 1.60 0.70
H 0.78 1.79 -0.52
H 2.14 0.98 -2.06
H -0.84 0.83 0.55
H 3.53 -0.93 -1.48
H 2.62 -1.19 0.02
H 0.51 -2.22 -1.40
H 1.67 -3.61 -2.88

Bond lengths, start to saddle to product (Å; atoms in order): O3–N4 1.43, 2.14, 2.84; C5–H16 1.10, 1.22, 3.26; O3–H16 2.52, 1.49, 0.96